Lowest calculated barriers found (gas phase, no zero-point energy; relative to separate molecules; products apart, ions in contact)

reaction, barrier, reaction energy (kJ/mol)
C=C1NC1C(=S)CC >> C=C=N/C=C(\S)CC  131 ± 2  -50 ± 2
C=C1NC1C(=S)CC >> C#CN/C=C(/S)CC  229 ± 2  24 ± 2
C=C1OCPCN=C1Br >> C=PC/N=C(/Br)C(C)=O  174 ± 3  -8 ± 3
C=C1OCPCN=C1Br >> CC1=C(Br)N=CPCO1  244 ± 3  6 ± 3
C=C1OCPCN=C1Br >> C=N/C(Br)=C1\CPCO1  244 ± 4  -32 ± 3
C=C1OCPCN=C1Br >> C=PC/N=C(/Br)C(=C)O  250 ± 3  33 ± 3
C=C1OCPCN=C1Br >> C=C1OC2PC[NH+]2[C-]1Br  258 ± 9  209 ± 3
N=C1NCCO1.OCN1CC1Cl >> N[C@@]1(OCN2C[C@H]2Cl)NCCO1  104 ± 4  -30 ± 4
N=C1NCCO1.OCN1CC1Cl >> OCN1[C]C1.[Cl-].[NH2+]=C1NCCO1  147 ± 4  83 ± 4
N=C1NCCO1.OCN1CC1Cl >> N=C(NCCO)OCN1CC1Cl  269 ± 4  -25 ± 4
C=C=C(C#CCBr)C(C)=S >> C=C/C(C#CCBr)=C1\CS1  212 ± 9  -21 ± 3
C=C=C(C#CCBr)C(C)=S >> C=CC(=C=C=CBr)C(C)=S  269 ± 3  -15 ± 3
C=C=C(C#CCBr)C(C)=S >> C#CC(=C=CCBr)C(C)=S  271 ± 3  3 ± 3
C=C=C(C#CCBr)C(C)=S >> C=C=S.CC#CC#CCBr  280 ± 3  108 ± 3
C=C=C(C#CCBr)C(C)=S >> C=C=C=C=CCBr.C=C=S  301 ± 4  146 ± 3
C#COC(Br)C(C)(O)O >> C#COC(Br)C(C)=O.O  196 ± 3  53 ± 3
C#COC(Br)C(C)(O)O >> C[C@@]1(O)OC[C]O[C@H]1Br  262 ± 3  61 ± 3
C#COC(Br)C(C)(O)O >> C[C@@]1(O)OC[C]O[C@@H]1Br  288 ± 3  62 ± 3
C#COC(Br)C(C)(O)O >> C#CO/C(Br)=C(/C)O.O  293 ± 3  93 ± 3
C#COC(Br)C(C)(O)O >> C#COCBr.CC(=O)O  318 ± 3  2 ± 3
C#COC(Br)C(C)(O)O >> C#COC(Br)C(=C)O.O  319 ± 3  90 ± 3
C#COC(Br)C(C)(O)O >> C=C1CC(O)(O)C(Br)O1  323 ± 9  -179 ± 3
C[C@@H](N)[C@H](N)Br.NC1=NC=C=C1 >> C[C@@H](N)[C@H](N)Br.N=C1C=C=CN1  27 ± 9  -15 ± 9
C[C@@H](N)[C@H](N)Br.NC1=NC=C=C1 >> CC(N)C=N.N=C1C=CC(Br)N1  147 ± 9  -241 ± 9